Lowest calculated barriers found (gas phase, electronic energies; reactants and products apart; ±0.8 kcal/mol)

C1=CCC=CC1.N/C(F)=C\[SiH3]

| product | barrier (kcal/mol) | reaction energy (kcal/mol) |
|---|---|---|
| N=C(F)[C@@H]([SiH3])[C@H]1CC=CCC1 | 33.5 | -26.8 |
| N[C@@](F)(C[SiH3])[C@@H]1C=CC=CC1 | 39.8 | -24.2 |
| N[C@@H](F)[C@@H]([SiH3])[C@@H]1C=CC=CC1 | 45.2 | -17.8 |
| F/C(=C/[SiH3])NC1CC=CCC1 | 60.1 | -17.4 |
| N[C@]1(F)[C@@H]2CC=CC[C@@H]2[C@@H]1[SiH3] | 63.5 | -16.1 |

---

COC1(CBr)CCC1

| product | barrier (kcal/mol) | reaction energy (kcal/mol) |
|---|---|---|
| COC1(Br)CCCC1 | 42.0 | -22.2 |
| BrC=C1CCC1.CO | 70.5 | 21.4 |

---

C/C=C/C=N\C.O=C1OC(Cl)S1

| product | barrier (kcal/mol) | reaction energy (kcal/mol) |
|---|---|---|
| C/C=C/[C@@H]1S[C@@H](Cl)OC(=O)N1C | 16.7 | -27.9 |
| C=C[C@@H](/C=N\C)[C@]1(O)O[C@H](Cl)S1 | 46.8 | 7.8 |
| C=N[C@@H](/C=C/C)[C@@]1(O)O[C@@H](Cl)S1 | 50.3 | 0.9 |

---

CC/C(O)=C(\CCl)OC

| product | barrier (kcal/mol) | reaction energy (kcal/mol) |
|---|---|---|
| C=C(OC)/C(O)=C/C.Cl | 31.5 | 14.0 |
| C=C(OC)C(O)(Cl)CC | 32.8 | -2.9 |
| C=C(OC)/C(O)=C\C.Cl | 41.7 | 17.6 |